Calculated barriers (gas phase, electronic energies; closed-shell steps only; machine-learned potential)

reaction, barrier (kJ/mol)
C(=C\OCC1CO1)/Cc1ccccc1>>CC(=O)CO/C=C/Cc1ccccc1  259 ± 9
C(=C\OCC1CO1)/Cc1ccccc1>>OC/C=C\O/C=C/Cc1ccccc1  275 ± 2
C[C@H](Br)[C@@]1(Cl)NS1>>CC(Br)/C(Cl)=[NH+]/[S-]  150 ± 9
C[C@H](Br)[C@@]1(Cl)NS1>>CC(Br)C1=NS1.Cl  197 ± 2
C[C@H](Br)[C@@]1(Cl)NS1>>Br.C=CC1(Cl)NS1  232 ± 2
C[C@H](Br)[C@@]1(Cl)NS1>>CC(Br)C(=N)SCl  253 ± 9
C[C@H](Br)[C@@]1(Cl)NS1>>C[C@H]1N[C@@]1(Cl)SBr  256 ± 3
C[C@H](Br)[C@@]1(Cl)NS1>>C/C(Br)=C1\NS1.Cl  271 ± 2